Calculated reaction energies (gas phase, electronic energies; products apart; ±0.5 kcal/mol)

product, reaction energy (kcal/mol)

C[SiH2]C#CO
C[SiH]=C=C=O.[H][H]	21
C.O=C=C=[SiH2]	18
C[SiH]=C=CO	11
C[SiH2]C=C=O	-31
O/C=C1/C[SiH2]1	11
C=[SiH]C#CO.[H][H]	57